Computed activation energies (gas phase, no zero-point energy; relative to separate molecules; closed-shell steps only; machine-learned potential, ±0.8 kcal/mol)

C1=CCC=C1.COCOC(=O)OC
* COCOC(=O)[C@@H]1C=CC[C@@H]1OC, barrier 62.4 kcal/mol

---

C1=CCC=C1.COC(=O)OCF
* COC(=O)O[C@@H](F)[C@@H]1C=CCC1, barrier 56.5 kcal/mol
* COC(=O)O[C@@H](F)[C@H]1C=CCC1, barrier 56.9 kcal/mol
* O=C(OCF)OCC1C=CCC1, barrier 57.9 kcal/mol
* COC(=O)C1=CCC=C1.OCF, barrier 77.0 kcal/mol

---

C1=CCC=C1.COC(=O)OCCl
* CO[C@@]1(OCCl)O[C@H]2C=C[C@@H]1C2, barrier 39.1 kcal/mol
* COC(=O)O[C@@H](Cl)[C@H]1C=CCC1, barrier 53.1 kcal/mol
* O=C(OCCl)OCC1C=CCC1, barrier 55.6 kcal/mol
* COC(=O)O[C@@H]1C=CC[C@@H]1CCl, barrier 57.1 kcal/mol